Computed reactions, easiest found (gas phase, no zero-point energy; relative to separate molecules; products apart, ions in contact; closed-shell steps only; from a machine-learned potential)

reaction, reaction energy, barrier (kJ/mol)
CC1(SS)CO1.FC1SC1=C=S>>CC1(S[SH+]/C([S-])=C2\SC2F)CO1,34 ± 4,75 ± 4
CC1(SS)CO1.FC1SC1=C=S>>C[C@@]1(SS)CC(=S)[C@@]2(O1)S[C@@H]2F,-264 ± 4,202 ± 4
CC1(SS)CO1.FC1SC1=C=S>>C[C@@]1(S)COC(=C=S)[C@@H](F)SS1,-187 ± 4,216 ± 9
O=C(O)C/C(=N/O)C1CO1>>O=N/C(=C\CO)CC(=O)O,18 ± 3,157 ± 3
C#C/C(C)=C(/Br)OCN>>C#CC(C)(CN)C(=O)Br,-79 ± 3,123 ± 3
C#C/C(C)=C(/Br)OCN>>CC(=C=CCN)C(=O)Br,-105 ± 3,137 ± 3
C#C/C(C)=C(/Br)OCN>>C=C1C(C)=C(Br)OC1N,-159 ± 3,250 ± 3
C[C@@H]1[C@H]2CCC(=O)O[C@H]12>>C=CC1CCCC(=O)O1,-163 ± 2,161 ± 2
C[C@@H]1[C@H]2CCC(=O)O[C@H]12>>C[C@H]1C(=O)[C@@H]1CCC=O,-7 ± 2,254 ± 2
C[C@@H]1[C@H]2CCC(=O)O[C@H]12>>C[C@@H]1[C@H]2CC=C(O)O[C@H]12,84 ± 2,287 ± 2
OC/C=N\O>>C=CN=O.O,102 ± 1,195 ± 1
OC/C=N\O>>C#N.C=O.O,-34 ± 1,209 ± 2
OC/C=N\O>>[O-]/[NH+]=C\CO,32 ± 1,239 ± 1
OC/C=N\O>>O=N/C=C/O.[H][H],174 ± 1,291 ± 1
OC/C=N\O>>[NH+]#CCO.[OH-],160 ± 1,314 ± 2
OC/C=N\O>>OC[C]NO,150 ± 1,317 ± 2
OC/C=N\O>>C=NO.C=O,87 ± 1,330 ± 8
OC/C=N\O>>C=C=NO.O,108 ± 1,331 ± 1
OC/C=N\O>>N=C(O)CO,-175 ± 1,375 ± 1
Nc1ccc(C/C=N\O)cc1>>Nc1ccc(C[C]NO)cc1,166 ± 3,320 ± 3
Nc1ccc(C/C=N\O)cc1>>[NH2+]=C1C=CC(/C=C\[N-]O)C=C1,287 ± 9,320 ± 9
Nc1ccc(C/C=N\O)cc1>>N=C1C=CC(C/C=N\O)=CC1,111 ± 3,337 ± 3
Nc1ccc(C/C=N\O)cc1>>Nc1ccc(CCN=O)cc1,65 ± 3,338 ± 3
C[S+](C(=O)CCO)C(C)(C)C>>C[S+]1C(C)(C)CC1(O)CCO,-7 ± 3,340 ± 3
O=C(C#CO)C(F)Cl>>O=C=C=C(O)C(F)Cl,-76 ± 2,153 ± 3
O=C(C#CO)C(F)Cl>>F.O=C=C=C1OC1Cl,76 ± 2,202 ± 2
O=C(C#CO)C(F)Cl>>OC(Cl)=C=C1OC1F,88 ± 2,241 ± 2
O=C(C#CO)C(F)Cl>>O=C=CC(=O)C(F)Cl,-159 ± 2,258 ± 2
O=C(C#CO)C(F)Cl>>O=C(O)C#CC(F)Cl,-90 ± 2,271 ± 2
O=C(C#CO)C(F)Cl>>OC(F)=C=C1OC1Cl,88 ± 2,279 ± 3
O=C(C#CO)C(F)Cl>>OC#C/C(O)=C(\F)Cl,48 ± 2,291 ± 2